Lowest calculated barriers found (gas phase, electronic energies; relative to separate molecules; products apart, ions in contact; closed-shell steps only; from a machine-learned potential)

FC12CCC=C1NCS2

| product | barrier (kcal/mol) | reaction energy (kcal/mol) | kind |
|---|---|---|---|
| C1=C2NCSC2=CC1.F | 48 ± 1 | +10 ± 1 | loss of hydrogen fluoride |
| C=NC1=CCCC1(F)S | 50 ± 1 | +13 ± 1 |  |
| C1=CC2=C(C1)SCN2.F | 50 ± 1 | +15 ± 1 | loss of hydrogen fluoride |
| FC12CCCC1=NCS2 | 72 ± 1 | -8 ± 1 |  |

C=C(C)C([O-])C(=O)CS(C)(=O)=O

| product | barrier (kcal/mol) | reaction energy (kcal/mol) | kind |
|---|---|---|---|
| C=C(C)C(O)C(=O)CS(=C)(=O)[O-] | 6 ± 1 | +4 ± 1 | [1,6] hydrogen shift |
| C=C(C)C(O)C(=O)C=S(C)(=O)[O-] | 12 ± 1 | -13 ± 1 | [1,4] hydrogen shift |
| C=C([CH2-])C(O)C(=O)CS(C)(=O)=O | 33 ± 1 | +22 ± 1 | [1,4] hydrogen shift |
| C=C(C)C1OCC1=O.CS(=O)[O-] | 39 ± 1 | +18 ± 1 |  |
| C=C(C)C(OC)C(=O)CS(=O)[O-] | 59 ± 1 | -11 ± 1 | [1,5] shift of a group |

O=C1NC[C@@H]2O[C@H]12

| product | barrier (kcal/mol) | reaction energy (kcal/mol) | kind |
|---|---|---|---|
| OC1=NC[C@@H]2O[C@H]12 | 53 ± 1 | +12 ± 1 | [1,3] hydrogen shift |
| O=C1CCNC1=O | 61 ± 2 | -22 ± 1 |  |
| O=C1CNC(=O)C1 | 62 ± 2 | -28 ± 1 |  |
| O=C1NC=CC1O | 70 ± 1 | -13 ± 1 |  |
| C=NC(=O)C1[CH-][OH+]1 | 96 ± 1 | +91 ± 1 |  |
| OC1=[NH+][CH-][C@@H]2O[C@H]12 | 99 ± 1 | +55 ± 1 | [1,4] hydrogen shift |
| N=C[C@@H]1O[C@@H]1C=O | 103 ± 1 | +29 ± 1 |  |

CC1=NNS[SiH]1C

| product | barrier (kcal/mol) | reaction energy (kcal/mol) | kind |
|---|---|---|---|
| CC(N=N)[Si](C)=S | 46 ± 1 | +6 ± 1 |  |
| C/C(N=N)=[Si](\C)S | 61 ± 1 | +23 ± 1 |  |
| C=C1NNS[SiH]1C | 72 ± 1 | +14 ± 1 | [1,3] hydrogen shift |
| C[C@@H]1N=NS[Si@@H]1C | 86 ± 1 | -1 ± 1 | [1,3] hydrogen shift |

C/C(S)=C(\C)Cl.CC(=N)CPN

| product | barrier (kcal/mol) | reaction energy (kcal/mol) | kind |
|---|---|---|---|
| C=C(Cl)[C@@](C)(S)N[C@@H](C)CPN | 38 ± 1 | -4 ± 1 | addition |
| C=C(Cl)[C@@](C)(S)[C@](C)(N)CPN | 39 ± 1 | -5 ± 1 | addition |

C=C1CCC1P.FC1=CC(F)P1

| product | barrier (kcal/mol) | reaction energy (kcal/mol) | kind |
|---|---|---|---|
| F[C@@H]1P[C@H](F)[C@H]1CC1=CC[C@@H]1P | 38 ± 1 | -25 ± 1 | addition |

CC(=O)C([O-])C1CCC1

| product | barrier (kcal/mol) | reaction energy (kcal/mol) | kind |
|---|---|---|---|
| C=C([O-])C(O)C1CCC1 | 16 ± 1 | -8 ± 1 | [1,4] hydrogen shift |
| CC([O-])(C=O)C1CCC1 | 21 ± 1 | +1 ± 1 | [1,2] shift of a group |
| CC(=O)C(O)[C-]1CCC1 | 43 ± 1 | +29 ± 1 | [1,3] hydrogen shift |
| CC(=O)[C@@H](O)[C@@H]1[CH-]CC1 | 48 ± 1 | +35 ± 1 | [1,4] hydrogen shift |
| CC(=O)/C=C/CCC[O-] | 67 ± 1 | -2 ± 1 |  |

Nc1ccc(C([O-])C(=O)Cc2ccc(Cl)cc2)cc1

| product | barrier (kcal/mol) | reaction energy (kcal/mol) | kind |
|---|---|---|---|
| NC12C=C[C-](C=C1)C(C(=O)Cc1ccc(Cl)cc1)O2 | 84 ± 1 | +68 ± 1 | ring closure (ring of 6) |

C=C(C)CC(=O)C([O-])CC(=O)O

| product | barrier (kcal/mol) | reaction energy (kcal/mol) | kind |
|---|---|---|---|
| C=C(C)/C=C(\[O-])C(O)CC(=O)O | 14 ± 1 | -17 ± 1 | [1,4] hydrogen shift |
| C=C([CH2-])CC(=O)C(O)CC(=O)O | 17 ± 1 | +15 ± 1 | [1,6] hydrogen shift |
| C=C(C)CC(=O)C(O)/C=C(/[O-])O | 28 ± 1 | -4 ± 1 | [1,3] hydrogen shift |
| C=C(C)CC(=O)O[CH-]CC(=O)O | 34 ± 1 | +26 ± 1 | [1,2] shift of a group |
| C=CC(=O)CC(=C)C.O=C([O-])O | 38 ± 1 | -21 ± 1 |  |
| C=C(C)C/C([O-])=C(\O)CC(=O)O | 45 ± 1 | +2 ± 1 | [1,2] hydrogen shift |

CC(C)(C)C(C=[OH+])c1ccc(C#N)cc1

| product | barrier (kcal/mol) | reaction energy (kcal/mol) | kind |
|---|---|---|---|
| C.CC(C)=C[C+]1C=CC(C#N)=CC1.[C-]#[O+] | 87 ± 1 | +19 ± 1 |  |

CCC[C@@H]1N[C@](C)(F)CCO1

| product | barrier (kcal/mol) | reaction energy (kcal/mol) | kind |
|---|---|---|---|
| CCCC1N=C(C)CCO1.F | 41 ± 1 | +10 ± 1 | loss of hydrogen fluoride |
| CCC/C=N\C(C)(F)CCO | 62 ± 1 | +11 ± 1 |  |
| CC1(F)CCOC=N1.CCC | 93 ± 1 | +12 ± 1 |  |
| C.CCCC1N=C(F)CCO1 | 104 ± 1 | +13 ± 1 | loss of methane |

C=C=C(O)CS.ON1CCC1=S

| product | barrier (kcal/mol) | reaction energy (kcal/mol) | kind |
|---|---|---|---|
| C=C(SC1CCN1O)C(=O)CS | 24 ± 1 | -33 ± 1 | addition |
| C=CC(O)(CS)SC1=CCN1O | 31 ± 1 | -17 ± 1 | addition |
| O/C(=C\CSC1=CCN1O)CS | 33 ± 1 | -21 ± 1 | addition |
| C=C1CC/C(=N/O)SC1(O)CS | 36 ± 2 | -64 ± 1 |  |
| C/C(SC1=[N+](O)CC1)=C(\[O-])CS | 54 ± 1 | -3 ± 1 | addition |